Loss of hydrogen, calculated (gas phase, electronic energies; products apart, ions in contact; closed-shell steps only)

barrier, reaction energy in eV
C[SiH](N)NCSN → C[Si]1(N)NCSN1.[H][H]: 2.37 ± 0.02, -0.09 ± 0.02
C=[NH+]C(C)(C)C → [CH]N[C+](C)CC.[H][H]: 5.56 ± 0.02, 4.36 ± 0.09
C#C[SiH2]N → C#C[SiH]=N.[H][H]: 3.59 ± 0.01, 2.44 ± 0.01
ON=C1CCC1 → O=NC1=CCC1.[H][H]: 3.44 ± 0.02, 2.45 ± 0.09
NC(Cl)CO → NC(Cl)C=O.[H][H]: 4.16 ± 0.02, 1.27 ± 0.02
CC[SiH](O)CC → CC[Si](=O)CC.[H][H]: 2.75 ± 0.02, 1.89 ± 0.02
CP(C)C(Cl)CO → CP(C)C(Cl)C=O.[H][H]: 4.03 ± 0.02, 1.20 ± 0.02
CC(C)C(Cl)CO → CC(C)C(Cl)C=O.[H][H]: 4.02 ± 0.02, 1.19 ± 0.02
CC(S)/C=C/F → CC(=S)/C=C/F.[H][H]: 3.55 ± 0.02, 1.20 ± 0.02
CC1=C(N)COC1CCl → CC1=C(CCl)OCC1=N.[H][H]: 4.05 ± 0.03, 1.10 ± 0.03